Isomers, calculated energies in eV (gas phase, no zero-point energy; best shapes found)

isomer,energy
CO/N=C/C(C)/C=C\Cl,0.00
CO/N=C\C(C)/C=C/Cl,0.04 ± 0.03
CON1[C@H]2[C@H](C)[C@H]2[C@H]1Cl,1.07 ± 0.03

---

isomer,energy
CC(=O)/C(O)=C/c1cccs1,0.00
CC(=O)C(=O)Cc1cccs1,0.18 ± 0.03
C=C(O)C(=O)Cc1cccs1,0.62 ± 0.03
CC(=O)C1=C[C@H]2SC=C[C@H]2O1,0.90 ± 0.04
C=C1OC2(CC=CS2)CC1=O,0.99 ± 0.03
CC1(O)O/C1=C/c1cccs1,1.52 ± 0.03
C=C=CC(=S)CC(=O)C(C)=O,2.08 ± 0.03
CC(=O)C(=O)CC=C=CC=S,2.22 ± 0.03

---

isomer,energy
CO[C@@H]1C=C(C(C)=O)P[C@H]1C,0.00
CO[C@@H]1[C@H]2OC(C)=C2P[C@H]1C,1.37 ± 0.03
CC#CP[C@@H](C)[C@@H](C=O)OC,1.53 ± 0.03
C=C[C@H](OC)[C@H]1O[C@H](C)C1=P,2.04 ± 0.03

---

isomer,energy
CCCC(N)=O,0.00
CCC(=O)CN,0.77 ± 0.02
CCC(O)C=N,1.10 ± 0.02
C/C=C/C(N)O,1.22 ± 0.02
C/C=C\C(N)O,1.30 ± 0.02
CC[C@H]1O[C@H]1N,1.68 ± 0.02

---

isomer,energy
C/C=C1\N=NCC1=O,0.00
C/C=C1/N=NCC1=O,0.01 ± 0.02
CCC1=NN=CC1=O,0.11 ± 0.02
CCC1=NC1(O)C#N,0.26 ± 0.02
C/C=C1\N=NC=C1O,0.29 ± 0.02
CCC1=N[NH+]=C=C1[O-],1.35 ± 0.02
CC[N+]1=C=C([O-])C=N1,1.54 ± 0.02
CCC1=NN=C=C1O,3.00 ± 0.09

---

isomer,energy
CC(S)NC(=O)O,0.00
CC(S)OC(N)=O,0.10 ± 0.02
CC(S)OC(=N)O,1.00 ± 0.02